Reactions found by calculation (gas phase, no zero-point energy; relative to the pair in contact; products in contact; ±0.03 eV)

CC(=C=O)[O:1][c:2]1ccccc1.[Cl-:3] → CC(=C=O)[O-:1].c1cc[c:2]([Cl:3])cc1 (substitution at carbon): broken O1–C2; formed C2–Cl3; Ea = 2.08 eV, energy change 1.29 eV

O=C=[C:1](Oc1ccccc1)[CH3:2].[Cl-:3] → [CH3:2][Cl:3].[O-]C#[C:1]Oc1ccccc1 (substitution at carbon): broken C1–C2; formed C2–Cl3; Ea = 3.90 eV, energy change 1.86 eV

CC(Br)=[C:1]=[O:2].[O+](=[CH2:3])[CH3:4] → C/C(Br)=[CH:1]/[O:2][CH2:3][O+]=[CH2:4] (addition): broken C4–H5; formed C1–H5, O2–C3; Ea = 1.12 eV, energy change -0.47 eV

C=[O+:2][CH3:3].CC(Br)=C=[O:1] → C=[O:2].CC(Br)=C=[O+:1][CH3:3] (substitution at carbon): broken O2–C3; formed O1–C3; Ea = 2.12 eV, energy change 0.58 eV

CC(=C=O)[CH:1]1C[O:2]1.[NH4+:3] → C/C(C#[O+])=[CH:1]/C[OH:2].[NH3:3] (exchange): broken C1–O2, N3–H4; formed O2–H4; Ea = 0.24 eV, energy change -0.24 eV

C[C:1](=C=O)C1CO1.[NH4+:2] → C[C@@H:1](C#[O+])[C@@H]1CO1.[NH3:2] (hydrogen transfer between molecules): broken N2–H3; formed C1–H3; Ea = 0.69 eV, energy change 0.62 eV

O=C=[CH:1]CCCO.[NH4+:2] → [NH3:2].[O+]#C[CH2:1]CCCO (hydrogen transfer between molecules): broken N2–H3; formed C1–H3; Ea = 0.13 eV, energy change -0.14 eV

C[O-:2].O=C=C(c1ccncc1)[CH3:1] → C[OH:2].O=[C-]C(c1ccncc1)=[CH2:1] (hydrogen transfer between molecules): broken C1–H3; formed H3–O2; Ea = 0.30 eV, energy change 0.23 eV

CC(=C=O)c1ccnc[cH:1]1.C[O-:2] → CC(=C=O)C1=[C:1]=C[N-]C=C1.C[OH:2] (hydrogen transfer between molecules): broken C1–H3; formed H3–O2; Ea = 0.32 eV, energy change 0.27 eV

CC(c1ccc(C)cc1)=[C:1]=O.[Cl-:2] → C/C(c1ccc(C)cc1)=[C:1](\[O-])[Cl:2] (addition): formed C1–Cl2; Ea = 0.18 eV, energy change -0.06 eV